Computed reactions, easiest found (electronic energies, gas phase; products apart; closed-shell steps only; machine-learned potential)

C=N[C@@H]1COC[C@@H]2C[C@@H]21
- C/N=C\COCC1C=C1: barrier 71.9 ± 0.6 kcal/mol, ΔE = 47.2 ± 0.6 kcal/mol
- C=NC1COCC(=C)C1: barrier 73.6 ± 2.1 kcal/mol, ΔE = -9.6 ± 0.6 kcal/mol

---

CCC(C)(C)[C@@]1(N)[SiH2][C@H]1SN
- CCC(C)(C)C(N)(C=S)[SiH2]N: barrier 15.9 ± 0.8 kcal/mol, ΔE = -44.8 ± 0.8 kcal/mol
- CCC(C)(C)C(=N)C([SiH3])SN: barrier 47.4 ± 0.8 kcal/mol, ΔE = -22.2 ± 0.8 kcal/mol
- CCC(C)(C)C1(N)CSN[SiH2]1: barrier 71.6 ± 0.8 kcal/mol, ΔE = -44.0 ± 0.8 kcal/mol

---

CC(Cl)(Br)N1COO1
- CC(Cl)(Br)[N+](=O)C[O-]: barrier 12.0 ± 2.1 kcal/mol, ΔE = -22.6 ± 2.1 kcal/mol
- C=O.CC(Cl)(Br)N=O: barrier 23.7 ± 2.1 kcal/mol, ΔE = -41.0 ± 0.6 kcal/mol

---

CC(=N)[C@@]1(CN)C[C@]1(C)O
- CC(=N)C(C)(CN)C(C)=O: barrier 46.8 ± 0.7 kcal/mol, ΔE = -16.2 ± 0.7 kcal/mol
- CC(=N)C(CN)CC(C)=O: barrier 74.5 ± 0.7 kcal/mol, ΔE = -17.7 ± 0.7 kcal/mol
- C.C[C@]1(O)C[C@@]1(C#N)CN: barrier 103.2 ± 0.7 kcal/mol, ΔE = 4.0 ± 0.7 kcal/mol
- C=N.CC(=N)[C@H]1C[C@]1(C)O: barrier 105.2 ± 0.7 kcal/mol, ΔE = 25.7 ± 0.7 kcal/mol

---

COC1COCCN1
- C1=NCCOC1.CO: barrier 54.1 ± 0.6 kcal/mol, ΔE = 15.4 ± 0.6 kcal/mol
- C=CNC(CO)OC: barrier 85.0 ± 0.6 kcal/mol, ΔE = 5.4 ± 0.6 kcal/mol
- C=C(NCCO)OC: barrier 93.0 ± 0.6 kcal/mol, ΔE = 3.2 ± 0.6 kcal/mol
- [CH2-][OH+]CC/N=C\OC: barrier 93.3 ± 0.6 kcal/mol, ΔE = 89.4 ± 0.6 kcal/mol
- C=COCC(N)OC: barrier 97.7 ± 0.6 kcal/mol, ΔE = 9.8 ± 0.6 kcal/mol
- C.C1N[C@@H]2CO[C@H]1O2: barrier 101.1 ± 0.6 kcal/mol, ΔE = 1.9 ± 0.6 kcal/mol
- COCC1NCCO1: barrier 117.8 ± 0.6 kcal/mol, ΔE = 1.7 ± 0.6 kcal/mol
- C=NC(COC)OC: barrier 119.1 ± 0.6 kcal/mol, ΔE = 19.8 ± 0.6 kcal/mol

---

CC1C=NC=N1
- CC1=NC=NC1: barrier 23.7 ± 0.4 kcal/mol, ΔE = -4.2 ± 0.4 kcal/mol
- Cc1cnc[nH]1: barrier 34.0 ± 0.4 kcal/mol, ΔE = -17.5 ± 0.4 kcal/mol
- Cn1ccnc1: barrier 55.0 ± 0.4 kcal/mol, ΔE = -10.5 ± 0.4 kcal/mol
- [C-]#[N+]C(C)C=N: barrier 69.4 ± 0.4 kcal/mol, ΔE = 21.7 ± 0.4 kcal/mol
- C1=NCC2CN12: barrier 80.4 ± 2.0 kcal/mol, ΔE = 21.9 ± 0.4 kcal/mol

---

CCC/C=N\C(F)=C1/CN1C
- CC/C=C/N=C(/F)C1CN1C: barrier 30.4 ± 0.8 kcal/mol, ΔE = -17.6 ± 0.8 kcal/mol

---

COC(C(C)=O)C(N)N
- COC(C=N)C(C)=O.N: barrier 52.8 ± 0.6 kcal/mol, ΔE = 16.9 ± 0.6 kcal/mol
- CO/C(=C\N)C(C)=O.N: barrier 60.4 ± 0.6 kcal/mol, ΔE = 9.0 ± 0.6 kcal/mol
- C=C(O)C(OC)C(N)N: barrier 69.8 ± 0.7 kcal/mol, ΔE = 6.4 ± 0.6 kcal/mol
- CO/C(=C(\C)O)C(N)N: barrier 71.0 ± 0.6 kcal/mol, ΔE = 9.4 ± 0.6 kcal/mol
- CN[C@@H](N)[C@H](O)C(C)=O: barrier 99.9 ± 0.6 kcal/mol, ΔE = -7.7 ± 0.6 kcal/mol